Easiest reactions found, calculated (electronic energies, gas phase; products apart)

From CC1(O)N=CCBS1
- CC(=O)/N=C\CBS: ΔE = 5 ± 2 kJ/mol; barrier 124 ± 3 kJ/mol
- CC1=NC=CBS1.O: ΔE = -3 ± 2 kJ/mol; barrier 162 ± 2 kJ/mol
- CC1(O)N=CC=[BH-][SH+]1: ΔE = 149 ± 2 kJ/mol; barrier 236 ± 2 kJ/mol
- C/C(O)=N/C=C\BS: ΔE = 19 ± 2 kJ/mol; barrier 239 ± 3 kJ/mol
- CC(=O)SBCC=N: ΔE = 28 ± 2 kJ/mol; barrier 310 ± 9 kJ/mol

---

From C=CC(Br)(CC)CN
- Br.C=C/C(=C/C)CN: ΔE = 82 ± 3 kJ/mol; barrier 181 ± 2 kJ/mol
- C/C=C(\Br)CC.C=N: ΔE = 90 ± 2 kJ/mol; barrier 214 ± 2 kJ/mol
- Br.C=C=C(CC)CN: ΔE = 135 ± 3 kJ/mol; barrier 230 ± 2 kJ/mol
- C=CC(C)(CN)CBr: ΔE = 8 ± 2 kJ/mol; barrier 247 ± 2 kJ/mol
- CC[C@@]1(Br)CN[C@H]1C: ΔE = 23 ± 2 kJ/mol; barrier 326 ± 2 kJ/mol
- C=CC(Br)CC.C=N: ΔE = 99 ± 2 kJ/mol; barrier 437 ± 2 kJ/mol